Calculated start, saddle point and product (gas phase, no zero-point energy; ±2 kJ/mol)

CC(N)(Cl)/N=C/O → CC(=N)/N=C/O.Cl (loss of hydrogen chloride)

14
reactant, positions in Å
C -0.465 1.222 -1.238
C -0.367 -0.095 -0.499
N -1.625 -0.732 -0.416
Cl 0.812 -1.154 -1.567
N 0.138 0.105 0.817
C 1.248 -0.349 1.206
O 1.699 -0.119 2.444
H -1.102 1.884 -0.655
H -0.898 1.068 -2.223
H 0.521 1.663 -1.347
H -1.985 -0.942 -1.336
H -1.570 -1.586 0.123
H 1.932 -0.950 0.617
H 1.039 0.428 2.889

14
transition state, 62 kJ/mol above the reactant
C -0.566 1.326 -1.158
C -0.644 0.212 -0.188
N -1.261 -0.887 -0.487
Cl 0.842 -1.470 -2.271
N -0.092 0.378 1.051
C 0.963 -0.300 1.289
O 1.582 -0.240 2.454
H -1.066 2.193 -0.726
H -1.013 1.052 -2.107
H 0.482 1.566 -1.315
H -1.191 -1.153 -1.482
H -1.205 -1.653 0.168
H 1.449 -0.947 0.558
H 1.096 0.366 3.027

14
product, +15 kJ/mol relative to the reactant
C -0.233 1.286 -1.109
C -0.332 0.116 -0.188
N -0.709 -1.028 -0.609
Cl -1.245 -1.517 -3.582
N -0.051 0.402 1.159
C 0.925 -0.193 1.701
O 1.242 -0.024 2.985
H -0.900 2.074 -0.760
H -0.496 0.998 -2.121
H 0.779 1.687 -1.087
H -1.041 -1.358 -2.282
H -0.764 -1.709 0.144
H 1.602 -0.880 1.200
H 0.596 0.587 3.363

Changing bonds at start, saddle and product (Å; atoms numbered as listed): C2–Cl4 1.91, 3.06, 3.88; N3–H11 1.01, 1.03, 1.74; Cl4–H11 2.81, 2.20, 1.33


CC1[BH-](/[S+]=C/Br)C1=O → C/C=C1\BSC(Br)O1 ([3,3] sigmatropic shift)

14
reactant, positions in Å
S -1.015 -1.944 -0.095
C -1.684 -1.602 -1.535
Br -2.058 -2.920 -2.782
H -1.896 -0.581 -1.839
C 1.545 1.174 1.268
C 0.894 0.410 0.138
B -0.589 -0.277 0.666
C -0.401 0.817 -0.409
O -0.801 1.224 -1.488
H 2.152 0.519 1.891
H 0.792 1.640 1.902
H 2.184 1.964 0.873
H 1.567 -0.058 -0.576
H -0.789 -0.259 1.835

14
transition state, 10 kJ/mol above the reactant
S -0.938 -2.023 -0.130
C -1.885 -1.422 -1.342
Br -2.285 -2.429 -2.846
H -2.461 -0.517 -1.236
C 1.532 1.262 1.216
C 1.048 0.384 0.094
B -0.505 -0.353 0.653
C -0.233 0.532 -0.562
O -0.494 0.446 -1.767
H 2.125 0.694 1.932
H 0.700 1.724 1.743
H 2.162 2.058 0.814
H 1.813 -0.075 -0.527
H -0.678 -0.176 1.807

14
product, -267 kJ/mol relative to the reactant
S -2.292 -1.387 0.438
C -1.916 -0.885 -1.271
Br -1.263 -2.473 -2.275
H -2.803 -0.587 -1.812
C 1.922 1.026 0.899
C 0.972 0.833 -0.235
B -0.833 -0.585 1.031
C -0.181 0.155 -0.151
O -0.993 0.123 -1.292
H 2.896 0.603 0.652
H 1.563 0.559 1.812
H 2.076 2.089 1.089
H 1.233 1.273 -1.192
H -0.481 -0.638 2.156

Changing bonds at start, saddle and product (Å; atoms numbered as listed): C6–B7 1.72, 1.81, 2.62; C2–O9 2.96, 2.37, 1.37


C=C=C=CC(C=O)CN → C#CC=C.NCC=C=O

18
reactant, positions in Å
C -3.661 -0.824 1.105
C -2.344 -0.757 1.133
C -1.078 -0.691 1.156
C 0.241 -0.627 1.129
C 1.034 -0.342 -0.120
C 0.195 -0.626 -1.343
O -0.035 0.182 -2.211
C 1.594 1.077 -0.123
N 2.551 1.236 -1.212
H -4.198 -0.699 0.176
H -4.231 -1.009 2.005
H 0.800 -0.755 2.050
H 1.881 -1.039 -0.160
H -0.215 -1.648 -1.404
H 0.752 1.776 -0.163
H 2.115 1.243 0.820
H 2.047 1.310 -2.087
H 3.071 2.095 -1.096

18
transition state, 251 kJ/mol above the reactant
C -3.417 -0.925 0.637
C -2.095 -0.745 0.562
C -1.136 -0.570 1.590
C 0.134 -0.414 1.449
C 0.953 -0.336 -0.150
C 0.221 -0.510 -1.309
O -0.041 -0.565 -2.446
C 1.640 1.032 -0.125
N 2.683 1.093 -1.138
H -4.011 -1.049 -0.256
H -3.919 -0.952 1.593
H 0.944 -0.294 2.148
H 1.645 -1.170 -0.045
H -1.603 -0.727 -0.440
H 0.869 1.804 -0.208
H 2.102 1.147 0.854
H 2.286 1.172 -2.064
H 3.265 1.909 -0.996

18
product, +63 kJ/mol relative to the reactant
C -3.411 -0.653 1.168
C -2.136 -0.522 0.790
C -1.066 -0.333 1.715
C -0.154 -0.172 2.491
C 1.282 -0.578 -1.227
C 0.230 -0.727 -1.997
O -0.720 -0.846 -2.660
C 1.683 0.764 -0.686
N 3.047 1.080 -1.103
H -4.190 -0.795 0.433
H -3.693 -0.621 2.210
H 0.640 -0.037 3.183
H 1.853 -1.464 -0.989
H -1.874 -0.562 -0.259
H 0.938 1.508 -0.990
H 1.665 0.726 0.402
H 3.091 1.163 -2.111
H 3.334 1.969 -0.716

Changing bonds at start, saddle and product (Å; atoms numbered as listed): C4–C5 1.51, 1.80, 4.01; C6–H14 1.10, 2.03, 2.73; C2–H14 3.43, 1.12, 1.08